Easiest reactions found, calculated (gas phase, no zero-point energy; relative to separate molecules; products apart, ions in contact; machine-learned potential)

{
 "reactant": "C[C@H]1CCC(C)(C)[C@@]1(Br)C#N",
 "reactions_kcal_mol": [
  {
   "product": "Br.CC1=C(C#N)C(C)(C)CC1",
   "barrier": 47.8,
   "reaction_energy": 9.6,
   "error": 0.8,
   "type": "loss of hydrogen bromide"
  },
  {
   "product": "C=C(C)CCC(C)C(Br)=C=N",
   "barrier": 66.5,
   "reaction_energy": 44.5,
   "error": 0.8
  },
  {
   "product": "C=CCCC(C)(C)C(Br)=C=N",
   "barrier": 66.9,
   "reaction_energy": 46.2,
   "error": 0.8
  },
  {
   "product": "CC1(C)CC[C@@H]2CN[C][C@@]21Br",
   "barrier": 90.4,
   "reaction_energy": 34.2,
   "error": 0.8
  },
  {
   "product": "C[C@H]1C[C@H]2N[C][C@]1(Br)C2(C)C",
   "barrier": 96.2,
   "reaction_energy": 43.1,
   "error": 0.8
  }
 ]
}


{
 "reactant": "N#CC1CP1O.O=C1NC1(F)Cl",
 "reactions_kcal_mol": [
  {
   "product": "C=CC#N.O=P[C@]1(O)N[C@@]1(F)Cl",
   "barrier": 24.6,
   "reaction_energy": 1.9,
   "error": 0.8
  },
  {
   "product": "OP1CC=C=N[C@]2(N[C@@]2(F)Cl)O1",
   "barrier": 26.7,
   "reaction_energy": -7.7,
   "error": 0.8
  }
 ]
}


{
 "reactant": "CCC(C)(NC)C(=O)N=O",
 "reactions_kcal_mol": [
  {
   "product": "CC/C(C)=N/C.O=C=NO",
   "barrier": 17.9,
   "reaction_energy": 1.7,
   "error": 2.1
  }
 ]
}


{
 "reactant": "[NH2+]=C(C[C@H]1CO1)[C@@H]1CO1",
 "reactions_kcal_mol": [
  {
   "product": "N=C(C[C@H]1C[OH+]1)[C@@H]1CO1",
   "barrier": 47.8,
   "reaction_energy": 32.9,
   "error": 0.6,
   "type": "[1,5] hydrogen shift"
  },
  {
   "product": "CC(=O)CC(=[NH2+])C1CO1",
   "barrier": 66.6,
   "reaction_energy": -28.6,
   "error": 2.1
  },
  {
   "product": "CC(=O)C(=[NH2+])CC1CO1",
   "barrier": 71.2,
   "reaction_energy": -19.6,
   "error": 2.2
  },
  {
   "product": "[NH2+]=C(CCC=O)C1CO1",
   "barrier": 76.3,
   "reaction_energy": -24.1,
   "error": 0.6
  }
 ]
}


{
 "reactant": "CC(C)(O)C(C)([OH2+])c1ccc(F)cc1",
 "reactions_kcal_mol": [
  {
   "product": "CC(C)([OH2+])C(C)(O)c1ccc(F)cc1",
   "barrier": 1.4,
   "reaction_energy": -0.6,
   "error": 1.0,
   "type": "[1,4] hydrogen shift"
  },
  {
   "product": "C.CC(C)(O)C(=[OH+])c1ccc(F)cc1",
   "barrier": 56.3,
   "reaction_energy": -3.8,
   "error": 1.0,
   "type": "loss of methane"
  }
 ]
}


{
 "reactant": "C1=C2NCCC12.C1=C2OC2NO1",
 "reactions_kcal_mol": [
  {
   "product": "C1C[C@H]2C(=N1)[C@H]2[C@@H]1ON[C@@H]2O[C@H]12",
   "barrier": 4.2,
   "reaction_energy": -92.2,
   "error": 0.9,
   "type": "addition"
  }
 ]
}


{
 "reactant": "CSCO[C@H]1N[C@H]1Br",
 "reactions_kcal_mol": [
  {
   "product": "CSCOC(Br)C=N",
   "barrier": 39.4,
   "reaction_energy": -16.4,
   "error": 0.6
  },
  {
   "product": "Br.CSCOC1C=N1",
   "barrier": 54.0,
   "reaction_energy": 23.5,
   "error": 0.6,
   "type": "loss of hydrogen bromide"
  },
  {
   "product": "BrC1C=N1.CSCO",
   "barrier": 62.9,
   "reaction_energy": 23.9,
   "error": 0.6
  },
  {
   "product": "CSCO/C=N/CBr",
   "barrier": 68.6,
   "reaction_energy": -21.0,
   "error": 0.6
  },
  {
   "product": "CSCOC/N=C/Br",
   "barrier": 71.1,
   "reaction_energy": -10.6,
   "error": 0.6
  }
 ]
}


{
 "reactant": "[NH2+]=CCCF",
 "reactions_kcal_mol": [
  {
   "product": "C=CC=[NH2+].F",
   "barrier": 54.9,
   "reaction_energy": 2.1,
   "error": 0.4,
   "type": "loss of hydrogen fluoride"
  },
  {
   "product": "C=C.[NH2+]=CF",
   "barrier": 58.4,
   "reaction_energy": 33.8,
   "error": 0.3,
   "type": "loss of ethylene"
  },
  {
   "product": "FCC1C[NH2+]1",
   "barrier": 62.0,
   "reaction_energy": 16.9,
   "error": 0.4
  },
  {
   "product": "C1=[NH+]CC1.F",
   "barrier": 67.6,
   "reaction_energy": 12.6,
   "error": 0.3,
   "type": "loss of hydrogen fluoride"
  },
  {
   "product": "[H][H].[NH2+]=C/C=C/F",
   "barrier": 85.7,
   "reaction_energy": 32.1,
   "error": 0.4,
   "type": "loss of hydrogen"
  }
 ]
}